Calculated relative energies of isomers, kcal/mol (gas phase, electronic energies; best shapes found; from a machine-learned potential, ±0.5 kcal/mol)

C1=C(C2NCS2)C1 < [S-]C/[NH+]=C\C1=CC1 < C=[NH+]C([S-])C1=CC1
0, 15, 18